Lowest calculated barriers found (gas phase, no zero-point energy; reactants and products apart; closed-shell steps only; machine-learned potential)

product, barrier, reaction energy (kcal/mol)

Reactions of [NH2+]=CC12CN=C1[N-]2
C=C(C=[NH2+])[N-]C#N	8.1 ± 0.5	-47.5 ± 0.5

* * *

Reactions of [SiH3]C1C[NH+]1[BH2-]C1CC1Cl
BNC[C@@H]([SiH3])[C@H]1C[C@@H]1Cl	54.7 ± 2.1	-33.5 ± 0.6

* * *

Reactions of CC[C@@H]1NNC[C@@]1(C)CC
C/C=C(/C)CNNCCC	108.2 ± 0.8	19.9 ± 0.7
C=NN[C@@H](CC)[C@H](C)CC	109.7 ± 0.7	9.9 ± 0.7

* * *

Reactions of CC1(Br)NC1=S.N/C=N\OC=O
C[C@@]1(Br)C(=S)N1[C@H](O)O/N=C\N	21.6 ± 0.8	-3.9 ± 0.8
CC1(Br)N=C1S/N=C\N.O=CO	41.2 ± 2.2	-27.6 ± 0.8
CC1(Br)N=C1SN(CN)OC=O	58.2 ± 1.0	9.3 ± 0.9

* * *

Reactions of C=C(Cl)C(C)(O)CNC
C/C(O)=C(\C)Cl.C=NC	46.9 ± 0.6	13.2 ± 0.6
C/C(O)=C(/C)Cl.C=NC	52.8 ± 0.6	16.9 ± 0.6
C=C(Cl)C(=C)CNC.O	73.3 ± 0.6	13.7 ± 0.6
C.C=C(Cl)C(=O)CNC	84.9 ± 0.6	9.7 ± 0.6
C=C(Cl)C(C)=O.CNC	88.7 ± 0.6	13.1 ± 0.6

* * *

Reactions of CC(C)(O)C(C)(O)C(=[NH2+])O
CC(C)(O)C(C)(O)/[NH+]=C/O	86.5 ± 0.7	13.3 ± 0.7